Calculated start, saddle point and product (gas phase, no zero-point energy; machine-learned potential, ±0.5 kcal/mol)

CCN(/C=C\F)C(=O)N=O → CC[N+]1=CC(F)ON=C1[O-] (ring closure (ring of 6))

Reactant (Å):
C 1.775 0.489 1.323
C 1.334 -0.448 0.213
N -0.087 -0.278 -0.111
C -0.420 0.647 -1.118
C -1.254 0.404 -2.123
F -1.885 -0.765 -2.246
C -0.978 -0.941 0.662
O -0.715 -1.739 1.526
N -2.432 -0.648 0.462
O -2.689 0.491 0.779
H 2.835 0.351 1.530
H 1.615 1.530 1.045
H 1.216 0.281 2.233
H 1.891 -0.271 -0.704
H 1.476 -1.485 0.506
H 0.072 1.607 -1.076
H -1.510 1.125 -2.883

Transition state (Å), 34.1 kcal/mol above it:
C 1.443 0.591 1.385
C 1.448 -0.410 0.244
N 0.131 -0.570 -0.406
C -0.319 0.488 -1.108
C -1.499 0.447 -1.861
F -2.071 -0.715 -2.080
C -0.860 -1.185 0.553
O -0.560 -2.164 1.170
N -2.063 -0.519 0.496
O -1.974 0.693 0.047
H 2.436 0.655 1.828
H 1.159 1.587 1.047
H 0.745 0.283 2.162
H 2.153 -0.125 -0.535
H 1.724 -1.400 0.598
H 0.258 1.405 -1.117
H -1.902 1.284 -2.404

Product (Å), at -5.2 kcal/mol:
C 1.592 0.477 1.571
C 1.442 -0.342 0.302
N 0.072 -0.233 -0.208
C -0.238 0.452 -1.236
C -1.687 0.503 -1.601
F -1.936 -0.583 -2.424
C -0.993 -0.990 0.598
O -0.536 -1.872 1.307
N -2.232 -0.585 0.451
O -2.441 0.506 -0.475
H 2.605 0.366 1.950
H 1.408 1.534 1.379
H 0.896 0.121 2.328
H 2.110 -0.003 -0.487
H 1.599 -1.397 0.503
H 0.527 0.991 -1.785
H -1.942 1.404 -2.155

Bond lengths, start to saddle to product (Å; atoms in order): C5-O10 3.24, 1.98, 1.36


C=C1CCON1N → C=C(CCO)N=N

Reactant (Å):
C 0.675 1.647 -0.839
C 0.519 0.518 -0.149
C 1.143 -0.816 -0.397
C -0.043 -1.711 -0.079
O -0.684 -1.068 1.022
N -0.335 0.373 0.972
N -1.482 1.146 0.880
H 0.132 2.540 -0.575
H 1.381 1.679 -1.654
H 1.508 -0.916 -1.415
H 1.957 -0.999 0.304
H -0.721 -1.776 -0.936
H 0.226 -2.713 0.247
H -2.088 0.800 0.139
H -1.967 1.085 1.763

Transition state (Å), 35.9 kcal/mol above it:
C 0.509 1.549 -0.950
C 0.562 0.566 -0.041
C 1.088 -0.805 -0.262
C -0.218 -1.648 -0.382
O -1.041 -1.187 0.618
N 0.030 0.833 1.254
N -1.215 1.103 1.194
H 0.048 2.497 -0.721
H 0.992 1.424 -1.907
H 1.732 -0.851 -1.140
H 1.633 -1.148 0.617
H -0.631 -1.474 -1.386
H 0.006 -2.718 -0.294
H -1.661 0.314 0.587
H -1.617 1.336 2.094

Product (Å), at -19.4 kcal/mol:
C 0.446 1.578 -0.986
C 0.490 0.677 -0.004
C 0.950 -0.742 -0.137
C -0.208 -1.654 -0.537
O -1.275 -1.625 0.395
N 0.125 1.050 1.330
N -1.024 1.522 1.425
H 0.080 2.578 -0.803
H 0.810 1.333 -1.972
H 1.730 -0.813 -0.896
H 1.362 -1.078 0.814
H -0.560 -1.377 -1.535
H 0.132 -2.687 -0.573
H -1.691 -0.760 0.352
H -1.145 1.787 2.410

Bond lengths, start to saddle to product (Å; atoms in order): O5-N6 1.48, 2.37, 3.16; N7-H14 1.02, 1.09, 2.61; O5-H14 2.50, 1.62, 0.96


CC(=O)C(=S)CBr → CC(=O)C1(Br)CS1

Reactant (Å):
C 1.048 1.560 -0.485
C 0.541 0.468 0.404
O 0.541 0.531 1.613
C 0.007 -0.802 -0.235
S 0.707 -1.463 -1.535
C -1.136 -1.429 0.487
Br -2.695 -0.286 0.210
H 1.819 1.176 -1.151
H 0.229 1.917 -1.111
H 1.434 2.369 0.126
H -0.965 -1.440 1.559
H -1.384 -2.404 0.090

Transition state (Å), 43.1 kcal/mol above it:
C 0.844 1.637 -0.465
C 0.406 0.534 0.446
O 0.539 0.539 1.646
C -0.196 -0.697 -0.203
S 0.581 -1.537 -1.441
C -0.726 -1.727 0.603
Br -2.384 0.044 -0.318
H 1.631 1.272 -1.126
H 0.009 1.951 -1.087
H 1.211 2.469 0.128
H -0.467 -1.781 1.657
H -1.302 -2.505 0.132

Product (Å), at +1.1 kcal/mol:
C 0.585 1.787 -0.329
C 0.339 0.542 0.474
O 0.730 0.394 1.607
C -0.418 -0.587 -0.204
S 0.641 -1.768 -1.044
C -0.411 -1.913 0.436
Br -2.037 -0.018 -1.071
H 0.834 1.537 -1.359
H -0.324 2.387 -0.348
H 1.384 2.354 0.135
H 0.115 -1.991 1.376
H -1.290 -2.527 0.305

Bond lengths, start to saddle to product (Å; atoms in order): C6-Br7 1.95, 2.59, 2.92; C4-Br7 2.79, 2.31, 1.92; S5-C6 2.74, 2.43, 1.82